Computed reactions, easiest found (gas phase, no zero-point energy; reactants and products apart; closed-shell steps only; machine-learned potential, ±0.6 kcal/mol)

{
  "reactant": "C=CC=C.NCC1CC1",
  "reactions_kcal_mol": [
    {
      "product": "C=CC(C)NCC1CC1",
      "barrier": 57,
      "reaction_energy": -16,
      "type": "addition"
    },
    {
      "product": "C/C=C\\C[C@@H]1C[C@H]1CN",
      "barrier": 61,
      "reaction_energy": -22,
      "type": "addition"
    }
  ]
}

{
  "reactant": "C=NC/C(F)=N/C",
  "reactions_kcal_mol": [
    {
      "product": "C#N.C=C(F)NC",
      "barrier": 49,
      "reaction_energy": 7,
      "type": "loss of hydrogen cyanide"
    },
    {
      "product": "C=NC=C=NC.F",
      "barrier": 53,
      "reaction_energy": 26,
      "type": "loss of hydrogen fluoride"
    },
    {
      "product": "CN1CN=CC1F",
      "barrier": 58,
      "reaction_energy": -10
    },
    {
      "product": "C=N/C=C(\\F)NC",
      "barrier": 65,
      "reaction_energy": 6,
      "type": "[1,3] hydrogen shift"
    },
    {
      "product": "C=NC1(F)CN1C",
      "barrier": 67,
      "reaction_energy": 17
    },
    {
      "product": "C=NCC#N.CF",
      "barrier": 90,
      "reaction_energy": 10,
      "type": "loss of fluoromethane"
    }
  ]
}

{
  "reactant": "CC1(F)NC(=O)CO1",
  "reactions_kcal_mol": [
    {
      "product": "CC1=NC(=O)CO1.F",
      "barrier": 43,
      "reaction_energy": 14,
      "type": "loss of hydrogen fluoride"
    },
    {
      "product": "CC(=N)OCC(=O)F",
      "barrier": 44,
      "reaction_energy": 13
    },
    {
      "product": "C=C1NC(=O)CO1.F",
      "barrier": 47,
      "reaction_energy": 22,
      "type": "loss of hydrogen fluoride"
    },
    {
      "product": "CC1(F)N=C(O)CO1",
      "barrier": 55,
      "reaction_energy": 11,
      "type": "[1,3] hydrogen shift"
    },
    {
      "product": "C/C(F)=N\\C(=O)CO",
      "barrier": 81,
      "reaction_energy": 19
    },
    {
      "product": "CC1(F)NC(O)=CO1",
      "barrier": 83,
      "reaction_energy": 29,
      "type": "[1,3] hydrogen shift"
    },
    {
      "product": "COC(C)(F)N=C=O",
      "barrier": 103,
      "reaction_energy": 14
    }
  ]
}